Calculated relative energies of isomers, eV (gas phase, electronic energies; best shapes found)

isomer,energy
CC/C=C(\[O-])CO,0.00
CCCC(=O)C[O-],0.48 ± 0.01
CCC/C([O-])=C\O,0.59 ± 0.01
C=C([O-])COCC,0.74 ± 0.01
CC/C=C(/O)C[O-],1.28 ± 0.01
[CH2-]OC(=O)CCC,1.49 ± 0.01
[CH2-]CCC(=O)CO,1.95 ± 0.09

isomer,energy
C=C(C)C(O)C(=O)C=S(C)(=O)[O-],0.00
C=C(C)C(OC)C(=O)CS(=O)[O-],0.10 ± 0.04
C=C(C)C([O-])C(=O)CS(C)(=O)=O,0.57 ± 0.04
C=C(C)C(O)C(=O)CS(=C)(=O)[O-],0.73 ± 0.04
C=C([CH2-])C(O)C(=O)CS(C)(=O)=O,1.53 ± 0.04

isomer,energy
CC(N(C)C)C(C)(C)N,0.00
CN(C)C(N)C(C)(C)C,0.02 ± 0.03
C[C-](N(C)C)C(C)(C)[NH3+],2.96 ± 0.03

isomer,energy
S=C1CCC=C1Cl,0.00
C=C(C)C(Cl)=C=S,1.12 ± 0.02
S=C=C(Cl)C1CC1,1.60 ± 0.02
S=CC(Cl)=C1CC1,1.70 ± 0.02
ClSC#CC1CC1,2.12 ± 0.02
ClC1=C2SCCC12,2.39 ± 0.02